Calculated reaction energies (gas phase, electronic energies; products apart; closed-shell steps only; machine-learned potential)

**C=C1[C@@H](C)C(=O)CO[C@@H]1C**
* C/C=C(/C)C(C)C(=O)C=O, ΔE 5 ± 1 kcal/mol

**CC1N=C1[BH2-]/[O+]=C(/Cl)C#CF**
* CC1N=C1BOC(Cl)=C=CF, ΔE -44 ± 1 kcal/mol  ([1,5] hydrogen shift)

**C=C(/C(C)=N\C)C(CCl)[SiH2]C**
* C=C([SiH2]C)C(=C)/C(C)=N\C.Cl, ΔE 13 ± 1 kcal/mol  (loss of hydrogen chloride)
* C[SiH2]C(CCl)C1=C(C)N(C)C1, ΔE 12 ± 1 kcal/mol  (ring closure (ring of 4))
* C=N/C(C)=C(/C)C(CCl)[SiH2]C, ΔE -1 ± 1 kcal/mol  ([1,5] hydrogen shift)
* C=C(NC)C(=C)C(CCl)[SiH2]C, ΔE 2 ± 1 kcal/mol  ([1,3] hydrogen shift)
* C/N=C1/C[C@@]1(C)[C@@H](CCl)[SiH2]C, ΔE 20 ± 1 kcal/mol
* C=[NH+][C-](C)C(=C)C(CCl)[SiH2]C, ΔE 23 ± 1 kcal/mol  ([1,2] hydrogen shift)
* C=C=NC.C=CC(CCl)[SiH2]C, ΔE 33 ± 1 kcal/mol

**C=C(NC)OC(C)CO**
* C/C=C\O.CNC(C)=O, ΔE -10 ± 1 kcal/mol
* C/C=C/O.CNC(C)=O, ΔE -10 ± 1 kcal/mol
* C=C(C)OC(=C)NC.O, ΔE 12 ± 1 kcal/mol  (loss of water)
* C#CNC.CC(O)CO, ΔE 41 ± 1 kcal/mol
* CN[C@@]1(CO)C[C@@H](C)O1, ΔE 3 ± 1 kcal/mol
* C=C(NC)OCC.C=O, ΔE 22 ± 1 kcal/mol  (loss of formaldehyde)

**C=C1C=C2OOC12SN=S**
* C=C(C=C=O)C(=O)SN=S, ΔE -134 ± 2 kcal/mol

**O=N[C@@]12C[C@@H]1C2=S**
* O=[N+]=C1CC=C1[S-], ΔE 0 ± 2 kcal/mol  (ring opening)
* C=CC([S-])=C=[N+]=O, ΔE -35 ± 1 kcal/mol
* C=C(C=C=S)N=O, ΔE -28 ± 1 kcal/mol

**C=NPC(=S)C=O**
* C#N.O=CC(=P)S, ΔE 4 ± 1 kcal/mol  (loss of hydrogen cyanide)
* O=CC1P=NCS1, ΔE -21 ± 1 kcal/mol
* O/C=C1\P=NCS1, ΔE -17 ± 1 kcal/mol
* C=N/P=C(/S)C=O, ΔE -7 ± 1 kcal/mol  ([1,3] hydrogen shift)
* C=N/P=C1/SC1O, ΔE 8 ± 1 kcal/mol
* O=C=C1PNCS1, ΔE -20 ± 1 kcal/mol

**CN(C)CCP**
* C=C.CN(C)P, ΔE 19 ± 1 kcal/mol  (loss of ethylene)
* C1CP1.CNC, ΔE 17 ± 1 kcal/mol  (loss of dimethylamine)
* C=CN(C)C.P, ΔE 20 ± 1 kcal/mol
* C=P.CN(C)C, ΔE 25 ± 1 kcal/mol